Isomers by computed energy, kJ/mol (electronic energies, gas phase; best shapes found; from a machine-learned potential, ±1.8 kJ/mol)

C[C@H](C=O)[C@H](C)C(=N)F  0
C[C@@H]1CON=C(F)[C@H]1C  143
C=C(C)C(C)/C(F)=N\O  180
C=C(C)[C@H](C)[C@@H](F)N=O  256

O=C(O)CC(=O)/C=C(/[O-])O  0
O=C([O-])CC(=O)CC(=O)O  18
C=C(O)CC(=O)OC(=O)[O-]  39
C=C([O-])OC(=O)CC(=O)O  70
O=C1CC([O-])(O)CC(=O)O1  115